Computed reactant, transition state and product (gas phase, no zero-point energy; ±0.7 kcal/mol)

CSC/C(C)=C\C(F)=C=O → CS/C=C(C)\C=C(\F)C=O ([1,5] hydrogen shift)

19
reactant, positions in Å
C -0.3 -2.1 -1.0
S -1.7 -1.5 0.1
C -0.9 -0.2 1.0
C -0.4 0.9 0.1
C -1.4 1.7 -0.6
C 0.9 1.2 -0.0
C 2.1 0.6 0.5
F 3.2 1.4 0.7
C 2.3 -0.7 0.9
O 2.4 -1.8 1.2
H -0.7 -2.8 -1.7
H 0.5 -2.6 -0.4
H 0.1 -1.2 -1.5
H -0.1 -0.6 1.6
H -1.6 0.2 1.6
H -1.0 2.5 -1.2
H -2.1 2.2 0.1
H -2.0 1.1 -1.3
H 1.2 2.1 -0.7

19
transition state, 24.9 kcal/mol above the reactant
C 0.1 -1.9 -1.3
S -1.1 -1.9 -0.0
C -0.9 -0.3 0.7
C -0.5 0.9 0.0
C -1.5 2.0 -0.2
C 0.9 1.1 -0.2
C 1.8 0.2 0.4
F 3.1 0.4 0.2
C 1.4 -0.8 1.3
O 1.7 -1.8 1.8
H -0.1 -2.8 -1.9
H 1.1 -2.0 -0.9
H 0.0 -1.0 -2.0
H 0.2 -0.4 1.6
H -1.8 -0.1 1.4
H -1.0 2.9 -0.6
H -1.9 2.3 0.8
H -2.3 1.7 -0.8
H 1.3 2.0 -0.7

19
product, -11.2 kcal/mol relative to the reactant
C 0.2 -1.9 -1.5
S -1.2 -1.9 -0.4
C -1.5 -0.2 -0.0
C -0.7 0.9 0.0
C -1.3 2.2 0.3
C 0.8 0.9 -0.2
C 1.7 0.1 0.5
F 2.9 0.2 0.2
C 1.3 -0.8 1.6
O 2.2 -1.5 2.1
H 0.1 -2.9 -2.1
H 1.1 -1.9 -1.0
H 0.1 -1.1 -2.2
H 0.3 -0.7 2.0
H -2.5 -0.1 0.2
H -1.1 2.9 -0.6
H -0.9 2.7 1.2
H -2.4 2.2 0.4
H 1.1 1.5 -1.0

Changing bonds at start, saddle and product (Å; atoms numbered as listed): C3-H14 1.09, 1.41, 2.72; C9-H14 2.44, 1.30, 1.10